[1,3] hydrogen shift, calculated (electronic energies, gas phase; closed-shell steps only; from a machine-learned potential, ±0.02 eV)

(reaction energy, barrier; eV)
- CC(C)C(=O)NC=O → CC(C)=C(O)NC=O: 0.69, 3.34
- SC1=CNSCC1 → S=C1CCSNC1: -0.11, 2.54
- CC1(O)NNC1=O → CC1(O)NN=C1O: 0.51, 2.82
- C=C(SC)C(C)C(C)=O → C=C(SC)/C(C)=C(\C)O: 0.41, 3.00
- CC(C)C(=O)[SiH](S)CO → CC(C)=C(O)[SiH](S)CO: 0.20, 3.18
- O/N=C/C=N/C(O)O → ON=C=CNC(O)O: 0.99, 2.98